Calculated reactions, lowest barriers found (gas phase, electronic energies; reactants and products apart; closed-shell steps only; from a machine-learned potential)

{"reactant": "CO/C(SCCN)=C(\\C)Cl", "reactions_kcal_mol": [{"product": "C=CN.COC(=S)C(C)Cl", "barrier": 42.5, "reaction_energy": 3.3, "error": 0.7}, {"product": "C=CS/C(OC)=C(/C)Cl.N", "barrier": 64.9, "reaction_energy": 15.1, "error": 0.7, "type": "loss of ammonia"}, {"product": "CC(C)(Cl)C(=O)SCCN", "barrier": 65.9, "reaction_energy": -33.4, "error": 0.7, "type": "[1,3] shift of a group"}, {"product": "C=C=C(OC)SCCN.Cl", "barrier": 79.3, "reaction_energy": 31.9, "error": 0.7, "type": "loss of hydrogen chloride"}, {"product": "CO/C(C)=C(/Cl)SCCN", "barrier": 86.4, "reaction_energy": -0.2, "error": 0.7}]}

---

{"reactant": "C[C@@H]1[C@@H](N)CC(=C=O)[C@@H]1C", "reactions_kcal_mol": [{"product": "CC(=C=O)[C@H](C)[C@H](C)C=N", "barrier": 99.2, "reaction_energy": 11.9, "error": 0.7}, {"product": "CCC(C)C(=C=O)CC=N", "barrier": 100.8, "reaction_energy": 12.0, "error": 0.7}]}

---

{"reactant": "O=CSSCC1=CC1", "reactions_kcal_mol": [{"product": "OC=S.S=CC1=CC1", "barrier": 43.2, "reaction_energy": 25.7, "error": 0.6}, {"product": "C1=C2CSSCOC12", "barrier": 48.3, "reaction_energy": -1.1, "error": 0.6}]}

---

{"reactant": "C=CC(C)(C)C(O)SC", "reactions_kcal_mol": [{"product": "C=CC(C)(C)C=O.CS", "barrier": 47.2, "reaction_energy": 13.5, "error": 0.6, "type": "loss of methanethiol"}, {"product": "CSC1OCCC1(C)C", "barrier": 78.2, "reaction_energy": -11.1, "error": 0.6}]}

---

{"reactant": "CCSSC#N.CN/N=C/C#N", "reactions_kcal_mol": [{"product": "CCSS/C=N/C(C#N)/N=N/C", "barrier": 39.2, "reaction_energy": -1.9, "error": 0.8, "type": "addition"}]}

---

{"reactant": "CC1=C(NN)CCC1", "reactions_kcal_mol": [{"product": "C[C@@H]1[C@@H]2CC[C@]12NN", "barrier": 80.7, "reaction_energy": 32.6, "error": 0.6}]}

---

{"reactant": "OC=C=NCO.O[C@@H]1C[C@@]1(O)Br", "reactions_kcal_mol": [{"product": "O=C1CC1O.OC/N=C(\\Br)CO", "barrier": 14.8, "reaction_energy": -12.4, "error": 0.9}, {"product": "OC/N=C(/CO)O[C@@H]1C[C@@]1(O)Br", "barrier": 23.2, "reaction_energy": -34.9, "error": 0.8, "type": "addition"}, {"product": "Br.O=C/C=N\\CO.O=C1CC1O", "barrier": 33.3, "reaction_energy": 7.0, "error": 0.9, "type": "loss of hydrogen bromide"}]}

---

{"reactant": "CC1CC(/C=C\\O)=N1", "reactions_kcal_mol": [{"product": "CC1C/C(=C/C=O)N1", "barrier": 6.6, "reaction_energy": -3.3, "error": 0.6, "type": "[1,5] hydrogen shift"}, {"product": "C=C(/C=C\\O)/N=C/C", "barrier": 43.9, "reaction_energy": 0.4, "error": 0.6, "type": "ring opening"}, {"product": "C=CC.N#C/C=C\\O", "barrier": 66.2, "reaction_energy": 9.1, "error": 2.1, "type": "retro-[2+2] cycloaddition"}, {"product": "CC1CC(CC=O)=N1", "barrier": 71.0, "reaction_energy": 5.0, "error": 0.6, "type": "[1,3] hydrogen shift"}, {"product": "CC1CC(=C=CO)N1", "barrier": 85.1, "reaction_energy": 30.2, "error": 0.6, "type": "[1,3] hydrogen shift"}]}

---

{"reactant": "[BH3-]/[O+]=C/Cc1ccc(C#N)cc1", "reactions_kcal_mol": [{"product": "BOCCc1ccc(C#N)cc1", "barrier": 14.4, "reaction_energy": -41.8, "error": 0.8, "type": "[1,3] hydrogen shift"}]}

---

{"reactant": "C/C=C(/C)C1NO1", "reactions_kcal_mol": [{"product": "C/C=C(/C)C(N)=O", "barrier": 38.5, "reaction_energy": -71.1, "error": 2.1}, {"product": "C/C=C(/C)NC=O", "barrier": 38.9, "reaction_energy": -64.9, "error": 2.1}, {"product": "C=C/C(C)=C/NO", "barrier": 71.4, "reaction_energy": -8.9, "error": 0.5}, {"product": "C=C/C(C)=C/ON", "barrier": 72.3, "reaction_energy": -5.8, "error": 0.6}]}

---

{"reactant": "CC(=S)C(C)(O)CO", "reactions_kcal_mol": [{"product": "C[C@@]1(O)CO[C@@]1(C)S", "barrier": 46.6, "reaction_energy": 13.1, "error": 0.6}, {"product": "C[C@@H](S)[C@@](C)(O)C=O", "barrier": 53.5, "reaction_energy": -2.0, "error": 0.6}, {"product": "C=C(S)C(C)(O)CO", "barrier": 63.0, "reaction_energy": 7.9, "error": 0.6, "type": "[1,3] hydrogen shift"}, {"product": "CC(=S)/C(C)=C/O.O", "barrier": 75.4, "reaction_energy": 9.1, "error": 0.6, "type": "loss of water"}, {"product": "C=C(CO)C(C)=S.O", "barrier": 76.3, "reaction_energy": 16.6, "error": 0.6, "type": "loss of water"}, {"product": "C[C@@H]1SOC[C@@]1(C)O", "barrier": 81.8, "reaction_energy": 7.1, "error": 0.6}, {"product": "CC(=O)C(C)=S.CO", "barrier": 103.2, "reaction_energy": 18.9, "error": 0.6, "type": "loss of methanol"}]}

---

{"reactant": "C=C/C=C/NC.S=C1C=C1", "reactions_kcal_mol": [{"product": "CN[C@@H]1C=CC[C@H]2C(=S)[C@@H]12", "barrier": 5.0, "reaction_energy": -42.8, "error": 0.7, "type": "[4+2] cycloaddition"}, {"product": "C=C[C@@H]1[C@@H](NC)SC2=C[C@@H]21", "barrier": 7.2, "reaction_energy": -11.1, "error": 0.7, "type": "[4+2] cycloaddition"}, {"product": "CNC1C=CCC2(C=C2)S1", "barrier": 20.1, "reaction_energy": -23.4, "error": 0.7, "type": "[4+2] cycloaddition"}, {"product": "CN/C=C/[C@@H]1CSC2=C[C@@H]21", "barrier": 22.8, "reaction_energy": -12.3, "error": 0.7, "type": "[4+2] cycloaddition"}, {"product": "CNC1C=CCSC12C=C2", "barrier": 25.5, "reaction_energy": -22.6, "error": 0.7, "type": "[4+2] cycloaddition"}, {"product": "C=CC(/C=N/C)SC1C=C1", "barrier": 39.0, "reaction_energy": -7.7, "error": 0.7, "type": "addition"}]}